Calculated barriers (gas phase, electronic energies; ±3 kJ/mol)

From CC1=C(N)CPC(=O)N1

| product | barrier (kJ/mol) |
|---|---|
| CC1=C(N)CPC(O)=N1 | 182 |
| CC1=C(N)CP=C(O)N1 | 206 |
| C/C(N)=C(\N)CP=C=O | 265 |
| CC1=C([NH3+])C=[PH]=C([O-])N1 | 286 |
| C/C(=N/C=O)C1(N)CP1 | 324 |
| C[C@@]12N[C@]1(O)PCC2=N | 334 |
| C=C=C(N)CPC(=N)O | 346 |
| C/C(N=C=O)=C(\N)CP | 362 |
| CPC(=O)NC(C)=C=N | 472 |